Computed reactions, easiest found (gas phase, electronic energies; products apart; ±0.5 kcal/mol)

From N/N=N\C(O)F
  N=N/N=C/F.O   energy change 25 kcal/mol; barrier 44 kcal/mol  (loss of water)
  N=NN.O=CF   energy change 9 kcal/mol; barrier 45 kcal/mol